Calculated relative energies of isomers, eV (gas phase, electronic energies; best shapes found; machine-learned potential)

CCCNC(=O)C=C=O  0.00
CCCNC(O)=C=C=O  0.83 ± 0.03
CCCNC(=O)C#CO  1.50 ± 0.03
CCC[NH2+]C(=O)C#C[O-]  1.59 ± 0.03

CC(CO)c1ccc(F)cc1  0.00
C[C@@H]1CO[C@H]2C=C(F)C=C[C@H]12  1.37 ± 0.03
OC[C@@H]1C[C@]12C=C[C@H](F)C=C2  1.70 ± 0.03
C[C@@H]1CO[C@@]12C=CC(F)=CC2  1.79 ± 0.04

C[C@@H]1[C@H](CO)CC[C@@H]1C  0.00
CCC1CCCCOC1  0.36 ± 0.02
C=CCCC(CC)CO  0.77 ± 0.02

C/C(=N\N)C(O)P  0.00
C/C(=N\N)OCP  0.20 ± 0.02
CC(O)(C=P)NN  0.36 ± 0.02
C[C@@]1(NN)O[C@H]1P  0.92 ± 0.02

C=CC1=C(C)C(N)(Br)CO1  0.00
C=C=C1OC[C@@](N)(Br)[C@@H]1C  0.95 ± 0.03
C/C(C#CCBr)=C(/N)CO  1.18 ± 0.03
C=C=C=C(C)C(N)(Br)CO  1.46 ± 0.03
C[C@@H]1C2=C(C2)OC[C@@]1(N)Br  2.37 ± 0.03

O=CNCC(F)CCl  0.00
O[C@H]1C[C@@](F)(Cl)CN1  0.32 ± 0.02
O[C@@H]1NCC[C@]1(F)Cl  0.34 ± 0.02
NCC(F)(C=O)CCl  0.69 ± 0.02
O[C@@H]1NC[C@]1(F)CCl  1.09 ± 0.02

O=C1CC(C(=S)CO)S1  0.00
O=CCC(=S)C(=S)CO  0.66 ± 0.03
OCC1=CCC(=S)OS1  0.80 ± 0.03
O=C=CC(S)C(=S)CO  0.89 ± 0.03
OCC(=S)C1C=C(O)S1  1.00 ± 0.03

CCO[C@@H]1PC[C@@H](C)/C1=C\S  0.00
CCCPC(C=C=S)OCC  0.92 ± 0.03
CCCPC(C#CS)OCC  1.53 ± 0.03

ClCCC1CC=COC1  0.00
C=C1CC(CCCl)CO1  0.05 ± 0.03
C#CCC(CO)CCCl  1.23 ± 0.03

F/C=C1\C(Cl)=C[C@@H]2N[C@H]12  0.00
N=C/C=C\C(Cl)C#CF  1.51 ± 0.03
FC=C=C(Cl)/C=C1\CN1  1.79 ± 0.03
FC#C/C(Cl)=C\C1CN1  2.05 ± 0.03
C=[NH+][CH-]/C=C(/Cl)C#CF  2.53 ± 0.03